Lowest calculated barriers found (gas phase, electronic energies; products apart)

reactant: C=C(C)[C@]1(F)C[C@@H]1C
product: C=CCC(F)=C(C)C
reaction energy: -7 ± 1 kcal/mol
barrier: 37 ± 1 kcal/mol

reactant: C=C(C)[C@]1(F)C[C@@H]1C
product: C/C=C\C(F)=C(C)C
reaction energy: -10 ± 1 kcal/mol
barrier: 59 ± 2 kcal/mol

reactant: C=C(C)[C@]1(F)C[C@@H]1C
product: C=C(C)/C(F)=C\CC
reaction energy: -8 ± 1 kcal/mol
barrier: 64 ± 1 kcal/mol

reactant: C=C(C)[C@]1(F)C[C@@H]1C
product: C=C(C)/C(=C\C)CF
reaction energy: -6 ± 1 kcal/mol
barrier: 68 ± 1 kcal/mol

reactant: C=C(C)[C@]1(F)C[C@@H]1C
product: C=C(C)C1=CC1C.F
reaction energy: +32 ± 1 kcal/mol
barrier: 73 ± 1 kcal/mol

reactant: C=C(C)[C@]1(F)C[C@@H]1C
product: C=CC(C)(F)C(=C)C
reaction energy: -8 ± 1 kcal/mol
barrier: 76 ± 2 kcal/mol